[1,4] hydrogen shift: 12 computed examples (electronic energies, gas phase; closed-shell steps only; from a machine-learned potential)

reaction energy in kcal/mol
O=S=C1NC1=O | O=C1N=C1SO | -11.2 ± 0.4
CC=C=NN(CF)[SiH2]C | C/C=C\[N-]/[N+](CF)=[SiH]\C | 23.0 ± 2.1
N/C([O-])=C\CC=O | [NH3+]/C([O-])=C\C=C\[O-] | 31.8 ± 0.5
S=N[C@H]1OCC[C@@H]1Br | [S-]N[C@H]1[O+]=CC[C@@H]1Br | 21.2 ± 2.1
CSCNC=C=S | CSC/N=C/[C]S | 34.3 ± 0.5
CC(C)=C(N)C(=O)C(C)O | C/C(O)=C(/[O-])C(=[NH2+])C(C)C | 8.4 ± 0.8
CC(=O)/[NH+]=C/c1cccs1 | CC(=O)/N=C/C1=[S+]C=CC1 | 40.2 ± 0.7
CN(N)C1C=CC(=O)C1 | C[N+](=N)C1CC=C([O-])C1 | 44.7 ± 2.1
CN(C)C#CC(C)(N)N | C=[N+](C)/[C-]=C/C(C)(N)N | 24.5 ± 0.6
C[C@H]1N=C[C@@H](Cl)OC1=S | CC1[N-]C=C(Cl)OC1=[SH+] | 39.1 ± 0.6
CN/C=C(\Br)C(C)(C)Cl | C=[NH+][CH-]C(Br)C(C)(C)Cl | 26.5 ± 0.7
C/N=C1\CSC2CN12 | CNC1=[N+]2[CH-]C2SC1 | 52.4 ± 0.6